Calculated reaction energies (gas phase, no zero-point energy; products apart; ±0.6 kcal/mol)

reactant: O=[C:4]1[CH2:3][C:1]2([BH2-][NH2+:2]2)[O:5]1
product: O=[C:4]=[CH2:3].[BH2-]([C:1]#[O+:5])[NH2:2]
bonds: broken C1–N2, C1–C3, C4–O5
reaction energy: 8.8 kcal/mol

reactant: O=[C:3]1[CH2:2][C:1]2([BH2-][NH2+]2)[O:4]1
product: O=[C:3]=[O:4].[BH2-]1[NH2+][C:1]1=[CH2:2]
bonds: broken C1–O4, C2–C3
reaction energy: -6.5 kcal/mol

reactant: O=C1O[C:1]2([BH2-][NH2+:2]2)[CH2:3]1
product: O=C(/[O+]=[C:1]1\[BH2-][NH:2]1)[CH3:3]
bonds: broken C1–C3, N2–H4; formed C3–H4
reaction energy: 7.9 kcal/mol

reactant: [BH2-]1[NH2+]C12OC(=[O:2])[CH2:1]2
product: [BH2-]1[NH2+]C12OC([OH:2])=[CH:1]2
bonds: broken C1–H3; formed O2–H3
reaction energy: 32.9 kcal/mol

reactant: C=C1C[C@](C)([OH:1])[C@H:2]([F:3])O1
product: C=C1C[C@]2(C)[O:1][C@@H:2]2O1.[FH:3]
bonds: broken O1–H4, C2–F3; formed O1–C2, F3–H4
reaction energy: 27.8 kcal/mol

reactant: C[C@@:3]1([OH:4])[C@H](F)OC(=[CH2:1])[CH2:2]1
product: C[C:3](C(F)OC([CH3:1])=[CH2:2])=[O:4]
bonds: broken C2–C3, O4–H5; formed C1–H5
reaction energy: 12.3 kcal/mol

reactant: C=C1O[C@@H](F)[C@@:2](C)([OH:3])[CH2:1]1
product: C=C1OC(F)[C:2](C)=[CH:1]1.[OH2:3]
bonds: broken C1–H4, C2–O3; formed O3–H4
reaction energy: 11.3 kcal/mol

reactant: C=C1C[C@:1]([CH3:2])([OH:3])[C@H](F)O1
product: C=C1C[C:1](=[CH2:2])C(F)O1.[OH2:3]
bonds: broken C1–O3, C2–H4; formed O3–H4
reaction energy: 19.6 kcal/mol

reactant: C=C1C[C@:1]([CH3:2])([OH:3])[C@H](F)O1
product: C=C1C[C:1](=[O:3])C(F)O1.[CH4:2]
bonds: broken C1–C2, O3–H4; formed C2–H4
reaction energy: 17.7 kcal/mol

reactant: C=[C:1]1C[C@](C)(O)[C@H:2](F)[O:3]1
product: C=[CH:1]CC(C)(O)[C:2](F)=[O:3]
bonds: broken C1–O3, C2–H4; formed C1–H4
reaction energy: -4.5 kcal/mol